Calculated reactions, lowest barriers found (gas phase, no zero-point energy; reactants and products apart; machine-learned potential)

product, barrier, reaction energy (kcal/mol)

Start: N=C=NCC=O.O=CO
N=C=NCC(O)OC=O	9.4 ± 0.6	-12.5 ± 0.6
N#CN(CC=O)C(O)O	31.9 ± 0.6	-5.2 ± 0.6
O=CCN=C=NC(O)O	43.8 ± 0.6	0.3 ± 0.6
Start: CS(=O)CN=C=N.O=CO
CS(=O)C/N=C(/N)OC=O	11.7 ± 0.7	-17.2 ± 0.7
[CH2-][S+](CN=C=N)OC(O)O	44.7 ± 0.7	31.4 ± 0.7
Start: N=C=NCCN.O=CO
N=C(NCCN)OC=O	23.6 ± 0.6	-17.3 ± 0.6
N#CN(CCN)C(O)O	30.2 ± 0.6	-3.5 ± 0.6
NCCN=C=NC(O)O	43.5 ± 0.7	-2.0 ± 0.6
NCC/N=C(/N)C(=O)O	60.6 ± 0.6	-22.0 ± 0.6
Start: COC(=O)CN=C=N.O=CO
COC(=O)CNC(=N)OC=O	12.8 ± 0.8	-17.0 ± 0.8
COC(O)(CN=C=N)OC=O	14.6 ± 0.8	4.3 ± 0.8
Start: CCN=C=N.O=CO
CC/N=C(/N)OC=O	9.0 ± 0.6	-14.6 ± 0.6
CCN(C#N)C(O)O	29.1 ± 0.6	-3.1 ± 0.6
CCN=C=NC(O)O	43.5 ± 0.6	1.5 ± 0.6
C/C=N/C(=N)OCO	48.2 ± 0.6	0.0 ± 0.6
Start: N=C=NCF.O=CO
N#CNCF.O=CO	8.9 ± 0.6	-4.9 ± 0.6
N=C(NCF)OC=O	12.8 ± 0.6	-17.9 ± 0.6
N#CN(CF)C(O)O	26.5 ± 0.6	-3.4 ± 0.6
OC(O)N=C=NCF	41.2 ± 0.6	2.0 ± 0.6
N=C(/N=C\F)OCO	48.0 ± 0.6	0.4 ± 0.6
Start: N=C=NCc1ccccc1.O=CO
N/C(=N/Cc1ccccc1)OC=O	12.6 ± 0.9	-14.9 ± 0.9
N=C(/N=C\c1ccccc1)C(O)O	53.2 ± 0.9	-1.1 ± 0.9
Start: N=C=NCCl.O=CO
N=C(NCCl)OC=O	12.8 ± 0.6	-17.8 ± 0.6
N=C(O)N(C=O)CCl	44.3 ± 0.6	-26.0 ± 0.6
O=C(O)N/C=N/CCl	66.2 ± 0.6	-34.3 ± 0.6
N=C(NCCl)C(=O)O	68.2 ± 0.6	-28.8 ± 0.6
Start: C#[N+][O-].N=C=NCN
NC/N=c1/[nH]cno1	16.9 ± 0.6	-51.6 ± 0.6
[CH]N(O)C(N)N=C=N	81.5 ± 0.6	6.0 ± 0.6
Start: C#[N+][O-].N=C=NCC(=O)O
N=C=NCC(=O)O.[C-]#[N+]O	19.1 ± 0.7	14.7 ± 0.7
N=C=NCC1(O)OC=NO1	21.7 ± 0.7	-25.8 ± 0.7
[C-]#[N+]O/C(N)=N\CC(=O)O	23.0 ± 0.7	-3.6 ± 0.7
[NH+]#CN(/C=N\[O-])CC(=O)O	26.4 ± 0.7	17.6 ± 0.7
[NH-]/C(C=[N+]=O)=N/CC(=O)O	33.6 ± 2.1	21.0 ± 2.1
Start: C#CCCN=C=N.C#[N+][O-]
N=C=NCCc1ccno1	13.6 ± 0.7	-81.4 ± 0.7
N=C=NCCc1cnoc1	15.7 ± 0.7	-78.6 ± 0.7
C#CCCn1cnoc1=N	21.9 ± 0.7	-58.4 ± 0.7
C#N.N=C=NCCC1=CO1	55.5 ± 0.7	-3.3 ± 0.7
Start: C#[N+][O-].N=C=NCCO
OCC/N=c1\[nH]cno1	28.2 ± 0.6	-52.4 ± 0.6
N=C=NCCO/C=N\O	28.4 ± 0.6	-26.5 ± 0.6